Isomers by computed energy, kcal/mol (gas phase, no zero-point energy; best shapes found; machine-learned potential)

| isomer | energy |
|---|---|
| C#C/C(=C\C=O)CC | 0.0 |
| C=C1C(C=O)=C1CC | 23.4 ± 0.4 |
| C#CC(=C=CO)CC | 26.3 ± 0.3 |
| C#C/C(=C\[C]O)CC | 54.7 ± 0.3 |

| isomer | energy |
|---|---|
| N=C[C@@H]1SCC(=O)[C@@H]1N | 0.0 |
| C=C1ON=C[C@H](S)[C@H]1N | 48.0 ± 0.6 |
| C=C1ON[C@@H]2S[C@@H]2[C@H]1N | 56.7 ± 0.6 |
| C=C1ONC=C(S)C1N | 57.0 ± 0.6 |
| C=C1ONC(S)=CC1N | 57.9 ± 0.6 |
| C[C@@]12N[C@@H]1[C@H]1S[C@H]1NO2 | 63.1 ± 0.6 |

| isomer | energy |
|---|---|
| CSC(C)C(C)=O | 0.0 |
| CO[C@@]1(C)S[C@@H]1C | 19.0 ± 0.5 |
| C=C(OC)C(C)S | 21.5 ± 0.5 |
| C=CC(C)(S)OC | 26.0 ± 0.5 |

| isomer | energy |
|---|---|
| CCC(C)B1CCO1 | 0.0 |
| CCOB1[C@@H](C)[C@H]1C | 22.8 ± 0.6 |
| CCC(C)BCC=O | 29.0 ± 0.6 |
| CCC(C)[B-]1=CC[OH+]1 | 55.0 ± 0.6 |

| isomer | energy |
|---|---|
| C[SiH2]OC(F)(F)C(C)=S | 0.0 |
| C[C@@H]1S[C@@]1(F)OC[SiH2]F | 7.1 ± 0.6 |
| CC1(S)[SiH2]COC1(F)F | 26.2 ± 0.6 |
| CC(=S)C(F)(F)OC[SiH3] | 47.9 ± 0.6 |
| C=C(S)C(F)(F)OC[SiH3] | 50.8 ± 0.6 |
| C[C-]1[SH+][SiH2]COC1(F)F | 72.0 ± 0.6 |

| isomer | energy |
|---|---|
| CC1=CCPC1N | 0.0 |
| C[C@@]12CCP[C@@H]1N2 | 9.1 ± 0.5 |
| C[C@@]12CCP1[C@@H]2N | 12.2 ± 0.5 |

| isomer | energy |
|---|---|
| C[C@H]1C[C@]2(O)CC[C@@]1(C)C2 | 0.0 |
| C=C1CC[C@@](C)(O)C[C@@H]1C | 6.2 ± 0.4 |
| C[C@@]1(O)CC[C@H]2C[C@@]2(C)C1 | 15.2 ± 0.4 |
| C=C(CC)C(C)CC(C)=O | 15.9 ± 0.4 |
| C=C(CCC(C)=O)C(C)C | 16.0 ± 0.4 |
| C[C@H]1[C@H]2[C@]1(C)CC[C@@]2(C)O | 17.9 ± 0.4 |
| C=CCCC(C)(O)/C=C/C | 32.3 ± 0.4 |

| isomer | energy |
|---|---|
| C[C@@H]1[C@@H](C)[C@]2(C)CP12 | 0.0 |
| CC(C)[C@]12CP1[C@@H]2C | 4.5 ± 0.6 |
| C[C@@H]1[C@@H](C)C12CP2C | 15.7 ± 0.6 |
| CPCC1=C(C)C1C | 34.5 ± 0.6 |

| isomer | energy |
|---|---|
| CC1(C(=O)Br)CCCC1=O | 0.0 |
| C=CC(C)(C(C)=O)C(=O)Br | 19.9 ± 0.7 |
| C=CC(C)(C(=C)O)C(=O)Br | 32.6 ± 0.7 |
| C=C[C@@]1(C)C(=C)O[C@@]1(O)Br | 48.0 ± 0.7 |
| CC(=O)[C@@]1(C)[C@H]2CO[C@]21Br | 58.4 ± 0.7 |

| isomer | energy |
|---|---|
| CCC(=O)OCF | 0.0 |
| C/C=C(/O)OCF | 26.3 ± 0.5 |
| OC1(OCF)CC1 | 37.5 ± 0.5 |